Calculated relative energies of isomers, kJ/mol (electronic energies, gas phase; best shapes found)

| isomer | energy |
|---|---|
| C=NC(=O)N=C | 0 |
| C=NC(=C)N=O | 225 ± 9 |
| C=NC12CN1O2 | 311 ± 2 |

| isomer | energy |
|---|---|
| CSC(=S)C(C)C(=O)C=N | 0 |
| CSC(=S)C(C)C(O)=C=N | 91 ± 3 |
| CCC(=C=N)OC(=S)SC | 114 ± 3 |
| CS[C@@]1(S)OC(=C=N)[C@H]1C | 186 ± 3 |

| isomer | energy |
|---|---|
| C#CB(S)C(O)Cl | 0 |
| C=C1SB1C(O)Cl | 28 ± 2 |
| C#C[B-]1([SH2+])OC1Cl | 109 ± 2 |
| [OH+]=C[B-](S)=C=CCl | 110 ± 2 |

| isomer | energy |
|---|---|
| C#CC1=CCC=CC1N | 0 |
| C#CC1=C(N)C[C@@H]2C[C@H]12 | 13 ± 3 |
| C#CC1=CCC[C@@H]2N[C@H]12 | 64 ± 3 |
| C#C/C=C/C/C=C\C=N | 79 ± 3 |